Addition, calculated (gas phase, electronic energies; relative to separate molecules; closed-shell steps only; ±0.7 kcal/mol)

(barrier, reaction energy; kcal/mol)
- Br.O=CCc1ccco1 → O=CC[C@H]1OC=C[C@@H]1Br: 30, -3
- C=P.CSCC=O → C=POCCSC: 40, -28
- O=CCCF.c1cc[nH]c1 → FC/C=C/OC1CC=CN1: 42, +12
- C=CC(=C)C.CC(=O)CCl → C=CC(=C)COC(C)CCl: 47, 0
- C#N.CC=O → C=CON=C: 64, +36
- O=CCCO.c1ccncc1 → O=C[C@H](CO)[C@H]1C=CCC=N1: 69, +9